[3,3] sigmatropic shift: 12 computed examples (gas phase, electronic energies; closed-shell steps only)

(reaction energy, barrier; eV)
C=NCC(=C=O)SCS | C=NCOC#CSCS | +1.65 ± 0.03 | 2.31 ± 0.03
CN(C(=O)Br)C1NC=C1O | C/N=C(\Br)OC1NC=C1O | +0.78 ± 0.03 | 2.56 ± 0.03
C=C=C(COC)OC#N | COCC#CCN=C=O | -1.09 ± 0.03 | 0.92 ± 0.03
C=NN(C)C(Br)/C(N)=N\N | C/N=N\CN(N)/C(N)=C/Br | +0.94 ± 0.03 | 2.43 ± 0.03
C=C1CC(=O)O/C1=C(\C)O | CC(O)=C=C1COC(=O)C1 | +0.73 ± 0.02 | 3.78 ± 0.02
CC1(O)ON=CCSC1=O | C/C(O)=C1\OC(N=O)CS1 | +1.24 ± 0.03 | 1.94 ± 0.03
C=CON(C)/C(C)=C/N | C/N=C(/C)C(N)CC=O | -2.09 ± 0.03 | 0.59 ± 0.03
C=NOCC(=C)C(C)CNC | C=C(CCN=O)C(C)CNC | +0.23 ± 0.03 | 1.71 ± 0.03
C=C(Br)N1NC1=O | N=C1N=C(Br)CO1 | -2.21 ± 0.02 | 0.83 ± 0.09
C#CC(F)(CC=O)C(=O)OC | C=COC=C=C(F)C(=O)OC | +0.70 ± 0.03 | 2.21 ± 0.03
CC1(O)ON=CCSC1=O | C=CN1OC(=S)C(C)(O)O1 | +1.87 ± 0.03 | 2.45 ± 0.09
C=C1C(=O)[C@@H]2C[C@H]1C=N2 | O=C=C1C[C@@H]2N=CC[C@H]12 | +0.66 ± 0.03 | 2.75 ± 0.03